Computed reactant, transition state and product (gas phase, no zero-point energy; ±0.5 kcal/mol)

C=CCOC/C=C/SC → C=CC.CS/C=C/C=O (loss of propene)

Reactant (Å):
C 1.22 1.06 -3.67
C 0.28 1.59 -2.89
C 0.54 2.09 -1.50
O -0.33 1.53 -0.54
C -0.05 0.15 -0.31
C -1.03 -0.37 0.69
C -0.66 -0.85 1.88
S -1.78 -1.37 3.11
C -0.81 -2.68 3.87
H 0.99 0.73 -4.68
H 2.24 0.96 -3.33
H -0.74 1.68 -3.24
H 0.36 3.17 -1.45
H 1.59 1.91 -1.23
H 0.97 0.03 0.06
H -0.14 -0.40 -1.25
H -2.08 -0.34 0.42
H 0.39 -0.88 2.15
H -0.66 -3.51 3.18
H -1.37 -3.03 4.73
H 0.16 -2.30 4.20

Transition state (Å), 44.9 kcal/mol above it:
C 0.73 0.42 -2.36
C 0.19 1.73 -2.58
C 0.49 2.65 -1.51
O -0.28 2.08 -0.31
C 0.17 0.93 0.19
C -0.79 0.08 0.84
C -0.46 -0.87 1.74
S -1.65 -1.80 2.60
C -0.79 -3.39 2.68
H 0.35 -0.38 -2.99
H 1.81 0.38 -2.24
H -0.76 1.85 -3.09
H 0.09 3.65 -1.59
H 1.54 2.66 -1.19
H 1.22 0.90 0.49
H 0.40 0.18 -1.21
H -1.83 0.24 0.57
H 0.58 -1.03 2.01
H -0.69 -3.82 1.69
H -1.40 -4.04 3.30
H 0.18 -3.27 3.15

Product (Å), at -5.8 kcal/mol:
C 1.35 -0.20 -2.98
C 0.79 0.98 -2.25
C 1.51 1.98 -1.75
O -0.90 2.88 0.63
C -0.63 1.75 0.97
C -1.60 0.81 1.54
C -1.19 -0.44 1.83
S -2.20 -1.67 2.50
C -1.04 -3.04 2.54
H 0.97 -0.24 -4.00
H 2.44 -0.15 -3.02
H -0.29 1.01 -2.12
H 1.04 2.81 -1.23
H 2.59 2.00 -1.86
H 0.39 1.35 0.84
H 1.07 -1.13 -2.49
H -2.61 1.15 1.69
H -0.16 -0.72 1.64
H -0.74 -3.33 1.54
H -1.55 -3.87 3.01
H -0.17 -2.78 3.14

Bond lengths, start to saddle to product (Å; atoms in order): C3–O4 1.42, 1.54, 3.51; C5–H16 1.10, 1.61, 4.81; C1–H16 3.14, 1.22, 1.09


C=CCOC(C=C)C(C)C → CC(C)C1=CCCCCO1

Reactant (Å):
C -1.89 1.43 0.73
C -0.79 0.84 1.21
C 0.26 0.19 0.35
O -0.16 0.08 -1.00
C -0.63 -1.20 -1.38
C -2.01 -1.51 -0.91
C -3.02 -1.76 -1.74
C 1.59 0.95 0.37
C 2.08 1.23 1.78
C 2.64 0.18 -0.42
H -2.60 1.90 1.40
H -2.09 1.45 -0.33
H -0.61 0.83 2.27
H 0.45 -0.82 0.75
H 0.07 -1.97 -1.03
H -0.61 -1.21 -2.47
H -2.17 -1.54 0.17
H -2.88 -1.73 -2.81
H -4.01 -2.00 -1.37
H 1.40 1.90 -0.14
H 1.41 1.90 2.33
H 3.06 1.68 1.75
H 2.16 0.30 2.35
H 2.30 -0.03 -1.43
H 2.86 -0.77 0.08
H 3.57 0.75 -0.47

Transition state (Å), 43.4 kcal/mol above it:
C -2.21 1.07 -0.09
C -0.99 1.20 0.56
C 0.15 0.61 -0.05
O 0.08 0.52 -1.46
C -0.31 -0.83 -1.86
C -1.06 -1.43 -0.71
C -2.37 -0.96 -0.48
C 1.56 0.80 0.46
C 1.62 0.92 1.98
C 2.46 -0.34 -0.02
H -3.11 1.34 0.43
H -2.21 1.27 -1.15
H -0.95 1.36 1.63
H -0.24 -0.58 0.20
H 0.58 -1.40 -2.11
H -0.92 -0.71 -2.76
H -0.72 -2.35 -0.25
H -2.97 -0.67 -1.33
H -2.93 -1.41 0.33
H 1.92 1.73 0.02
H 1.08 1.80 2.34
H 2.65 1.00 2.31
H 1.18 0.04 2.45
H 2.45 -0.41 -1.10
H 2.14 -1.29 0.40
H 3.49 -0.16 0.30

Product (Å), at -23.5 kcal/mol:
C -2.18 0.40 -0.11
C -0.84 0.74 0.50
C 0.35 0.64 -0.10
O 0.58 0.18 -1.37
C -0.38 -0.63 -2.05
C -1.07 -1.64 -1.15
C -2.32 -1.09 -0.44
C 1.67 1.00 0.53
C 1.54 1.75 1.85
C 2.52 -0.26 0.72
H -2.97 0.69 0.58
H -2.34 0.99 -1.02
H -0.84 1.12 1.51
H -0.34 -1.99 -0.41
H 0.20 -1.15 -2.81
H -1.10 0.01 -2.56
H -1.34 -2.51 -1.74
H -3.20 -1.23 -1.07
H -2.49 -1.66 0.48
H 2.18 1.65 -0.19
H 0.93 2.65 1.74
H 2.53 2.04 2.20
H 1.09 1.12 2.61
H 2.67 -0.78 -0.22
H 2.03 -0.94 1.42
H 3.50 0.00 1.13

Bond lengths, start to saddle to product (Å; atoms in order): C3–H14 1.10, 1.27, 2.73; C1–C7 4.19, 2.08, 1.53; C6–H14 3.05, 1.49, 1.09